[R]C=CC(=O)OC with hydrogen sulfide (addition): calculated barriers for 9 substituents R (electronic energies, gas phase; relative to separate molecules; lowest routes found; from a machine-learned potential, ±3 kJ/mol)

R = silyl: COC(=O)/C=C/[SiH3].S → COC(O)(S)/C=C/[SiH3]

| R | barrier (kJ/mol) | reaction energy (kJ/mol) |
|---|---|---|
| 2-thienyl | 149 | 43 |
| silyl | 153 | 34 |
| ethynyl | 153 | 43 |
| acetyl | 153 | 34 |
| H | 154 | 36 |
| carboxy | 155 | 35 |
| chloro | 156 | 44 |
| carboxymethyl | 156 | 45 |
| fluoro | 157 | 45 |